[R]C(N)(O)CC(C)C (loss of ammonia): computed barriers for 5 substituents R (gas phase, no zero-point energy; products apart; lowest routes found; ±0.6 kcal/mol)

R = carboxy: CC(C)CC(N)(O)C(=O)O → CC(C)CC(=O)C(=O)O.N

R,barrier / kcal/mol,reaction energy / kcal/mol
carboxy,39.1,9.2
aminomethyl,43.4,7.5
vinyl,40.9,3.7
formyl,40.4,11.6
H,42.0,9.7